Easiest reactions found, calculated (electronic energies, gas phase; reactants and products apart; closed-shell steps only; from a machine-learned potential)

**C[Si](C)(C)C/C=N/O**
  C[Si](C)(C)C/C=[NH+]/[O-]   activation energy 2.46 ± 0.02 eV; ΔE = 0.54 ± 0.02 eV  ([1,2] hydrogen shift)
  C[Si](C)(C)CC#N.O   activation energy 2.57 ± 0.02 eV; ΔE = -1.50 ± 0.02 eV  (loss of water)
  C=CNO.C=[Si](C)C   activation energy 2.74 ± 0.02 eV; ΔE = 2.93 ± 0.02 eV
  C[Si](C)(C)CCN=O   activation energy 3.33 ± 0.02 eV; ΔE = 0.73 ± 0.02 eV  ([1,3] hydrogen shift)

* * *

**O=C=C(Br)OP.O=CC1OO1**
  O=C(Br)OP.O=CC=O.[C-]#[O+]   activation energy 0.20 ± 0.03 eV; ΔE = -4.82 ± 0.03 eV  (loss of carbon monoxide)
  O=C(Br)C(=O)C(OP)C1OO1   activation energy 1.20 ± 0.04 eV; ΔE = -2.02 ± 0.03 eV
  O=C1OO[C@H]2O[C@H]2[C@@]1(Br)OP   activation energy 1.35 ± 0.03 eV; ΔE = -2.01 ± 0.03 eV

* * *

**NN1COC(O)C1**
  NN(CO)CC=O   activation energy 1.84 ± 0.02 eV; ΔE = 0.20 ± 0.02 eV
  N.OC1C=NCO1   activation energy 2.93 ± 0.02 eV; ΔE = -0.52 ± 0.02 eV  (loss of ammonia)
  NN1C=COC1.O   activation energy 2.99 ± 0.02 eV; ΔE = 0.94 ± 0.02 eV  (loss of water)
  CN(N)COC=O   activation energy 3.65 ± 0.02 eV; ΔE = -0.23 ± 0.02 eV

* * *

**C[C@H](F)[C@](N)(O)CF**
  CC(F)C(=O)CF.N   activation energy 1.80 ± 0.02 eV; ΔE = 0.60 ± 0.02 eV  (loss of ammonia)
  CC(F)C(=N)CF.O   activation energy 2.65 ± 0.02 eV; ΔE = 0.61 ± 0.02 eV  (loss of water)

* * *

**CC(=O)C/C(=N/O)c1ccc(Cl)cc1**
  CC(=O)C/C(N=O)=C1\C=CC(Cl)=CC1   activation energy 2.10 ± 0.05 eV; ΔE = 1.70 ± 0.10 eV  ([1,5] hydrogen shift)

* * *

**O=C(O)/C(CO)=N\O**
  OCC1=NOC1(O)O   activation energy 2.38 ± 0.03 eV; ΔE = 1.24 ± 0.02 eV
  N#CCO.O=C(O)O   activation energy 2.49 ± 0.02 eV; ΔE = -1.40 ± 0.02 eV
  O/N=C1/COC1(O)O   activation energy 2.53 ± 0.02 eV; ΔE = 1.19 ± 0.02 eV
  O=C=O.OC/C=N/O   activation energy 3.21 ± 0.02 eV; ΔE = -0.30 ± 0.02 eV  (loss of carbon dioxide)
  O=NC(CO)C(=O)O   activation energy 3.28 ± 0.02 eV; ΔE = 0.72 ± 0.02 eV  ([1,3] hydrogen shift)

* * *

**CO/C=C\CO.CSCOCBr**
  COCC(CO)CSCOCBr   activation energy 3.93 ± 0.04 eV; ΔE = -0.96 ± 0.04 eV  (addition)

* * *

**C=C=NC(=O)Br**
  C=C(Br)N=C=O   activation energy 1.04 ± 0.02 eV; ΔE = -0.81 ± 0.02 eV  ([1,3] shift of a group)
  Br.C#CN=C=O   activation energy 1.79 ± 0.02 eV; ΔE = 0.83 ± 0.02 eV  (loss of hydrogen bromide)
  C#C/N=C(\O)Br   activation energy 1.84 ± 0.02 eV; ΔE = 0.84 ± 0.02 eV  ([1,5] hydrogen shift)
  N#CCC(=O)Br   activation energy 2.42 ± 0.02 eV; ΔE = -1.11 ± 0.02 eV  ([1,3] shift of a group)
  C=C1C(=O)N1Br   activation energy 2.52 ± 0.02 eV; ΔE = 1.89 ± 0.02 eV